Calculated relative energies of isomers, kJ/mol (gas phase, no zero-point energy; best shapes found; machine-learned potential, ±3 kJ/mol)

C[C@H]1C[C@H](F)C1=N  0
C[C@H]1[C@@H]2[C@H](F)[C@@]21N  106
CC([C]N)/C=C\F  138

C=C(Cl)C1(C)C=C(C)SC1  0
C=C(Cl)C(C)(C#CC)CS  139
C=C=C1[C@@](C)(CS)[C@@]1(C)Cl  200